[1,3] hydrogen shift, calculated (gas phase, electronic energies; closed-shell steps only; machine-learned potential)

(reaction energy, barrier; kJ/mol)
CN(/C=C/S(C)(=O)=O)CC#N | C=S(=O)(O)/C=C/N(C)CC#N | 202 ± 3 | 273 ± 3
CCP1CCCC(=N)C1 | CCP1CCC=C(N)C1 | 22 ± 3 | 381 ± 3
CN(C)/C=C/C(N)=O | CN(C)/C=C/C(=N)O | 48 ± 2 | 183 ± 2
CCC(C)(N)CC(O)=S | CCC(C)(N)CC(=O)S | -1 ± 3 | 135 ± 3
C=CN(C)CC(C)=O | C=CN(C)/C=C(\C)O | 43 ± 2 | 278 ± 2
C[SiH](F)PC(=N)C=N | C[SiH](F)/P=C(\N)C=N | -3 ± 2 | 321 ± 2
CN(/C=C/C(N)=O)C[Si](C)(C)C | CN(/C=C/C(=N)O)C[Si](C)(C)C | 48 ± 4 | 182 ± 4
NC(C=O)CCCl | N/C(=C/O)CCCl | 28 ± 2 | 309 ± 2
CC(=O)N/C=C/N(C)CN | CC(=O)[NH2+]/C=[C-]/N(C)CN | 354 ± 3 | 355 ± 3
CO/C=C/N(C)CC=O | CO/C=C/N(C)/C=C/O | 30 ± 3 | 289 ± 3
COC(=S)C(C=N)C(C)=O | C=C(O)C(C=N)C(=S)OC | 44 ± 3 | 302 ± 3
CN(/C=C/c1cccs1)CS | C[NH+](/C=C/c1cccs1)C[S-] | 116 ± 3 | 156 ± 3
CN(/C=C/O)CB(O)O | CN(CC=O)CB(O)O | -37 ± 3 | 283 ± 3
CN1COCN=C1O | CN1COCNC1=O | -52 ± 2 | 139 ± 2
CN(/C=C/CC(=O)O)COC(F)(F)F | CN(/C=C/C=C(O)O)COC(F)(F)F | 90 ± 4 | 309 ± 4
CS/C=C/N(C)CB(O)O | C[SH+]/C=[C-]/N(C)CB(O)O | 256 ± 3 | 303 ± 3
C=[O+]COC(F)(F)F | CO/C=[O+]/C(F)(F)F | -67 ± 2 | 204 ± 2
CC(=O)N/C=C/N(C)CN | C=C(O)N/C=C/N(C)CN | 109 ± 3 | 295 ± 3
CN(/C=C/CF)C[N+](=O)[O-] | CN(/C=C/CF)/C=[N+](\[O-])O | 57 ± 3 | 267 ± 3
C=[NH+][BH2-]C | CBNC | -155 ± 1 | 108 ± 1
CC(=O)/C=C/N(C)COC(F)(F)F | C=C(O)/C=C/N(C)COC(F)(F)F | 52 ± 4 | 276 ± 4
CC(=O)O/C=C/N(C)C[SiH3] | CC(=O)O/C=C/[NH+](C)C[SiH2-] | 215 ± 3 | 238 ± 3
Cc1c[nH]c(O)c1 | Cc1c[n-]c([OH2+])c1 | 269 ± 2 | 294 ± 2
C=CCCN(N)CS | C=CCC[NH+](N)C[S-] | 66 ± 2 | 125 ± 2
CN1C=C(O)N=C=C1CO | CN1C=C([O-])[NH+]=C=C1CO | -56 ± 3 | 131 ± 3